Loss of carbon dioxide, calculated (electronic energies, gas phase; closed-shell steps only; machine-learned potential, ±2 kJ/mol)

(barrier; kJ/mol)
CC(O)(C#CS)OC=O | CC(O)=C=CS.O=C=O | 197
O=C(O)C/C=C/S | C=CCS.O=C=O | 198
O=C(Cl)OC1=NCCC1F | FC1CCN=C1Cl.O=C=O | 212
O=C(O)C/C=C/S | C/C=C/S.O=C=O | 316